Partners for C=CC(C)Cl: lowest calculated barriers found (electronic energies, gas phase; reactants and products apart; from a machine-learned potential, ±0.6 kcal/mol)

| partner | products | barrier (kcal/mol) | reaction energy (kcal/mol) |
|---|---|---|---|
| 1,3-butadiene | C[C@@H](Cl)[C@H]1CC=CCC1 | 22.5 | -44.6 |
| acetic acid | C/C=C/COC(C)=O.Cl | 32.7 | 3.8 |
| hydrogen chloride | C[C@@H](Cl)[C@@H](C)Cl | 36.5 | -21.5 |
| methanol | C=CC(C)OC.Cl | 46.2 | 1.4 |
| ethanol | CCOCCC(C)Cl | 52.0 | -17.1 |